Calculated relative energies of isomers, kcal/mol (gas phase, electronic energies; best shapes found; ±0.6 kcal/mol)

C/C(N)=N/N < CC(N)N=N < C=C(N)NN < N=CCNN < NC1CN1N < NC1[CH-]N1[NH3+]
0.0, 14.3, 15.2, 23.8, 34.0, 90.0

CC1=C(C#N)C(O)C1 < C=C(C)C(=C=N)C=O < C=C(C=C=N)CC=O < C=C(C#CN)CC=O < CC(=C=C=N)CC=O < C=C1CC(O)C1=C=N < C=C1C[C@@H](O)[C@@]12C=N2
0.0, 6.8, 12.3, 24.9, 25.6, 28.1, 44.7

CC1=C[C@@H](C)C[C@H](N)O1 < CC(=O)CC(C)CC=N < CC(=O)CC(C)/C=C/N < CC(=O)/C=C(/C)CCN
0.0, 4.0, 7.0, 8.0

O=COC(F)C=S < O=CC1C(F)S1=O < F[C@@H]1O[C@H]2OS[C@H]21 < F[C@H]1[C@@H]2OS[C@H]1O2
0.0, 30.9, 36.0, 42.3